Easiest reactions found, calculated (electronic energies, gas phase; products apart; closed-shell steps only)

reaction, reaction energy, barrier (kcal/mol)
CC(=C=NO)CBr >> Br.C=C(C)C#[N+][O-]  10 ± 1  30 ± 1
CC(=C=NO)CBr >> C/C(=C/N=O)CBr  -4 ± 1  59 ± 1
C[SiH2]/N=C(/F)C=C=C(C)C >> CC(C)=C(C)/C=C(/F)N=[SiH2]  22 ± 1  52 ± 1
CCC(C)(C#N)CC >> C=C.CCC(C)=C=N  54 ± 1  70 ± 1
CCC(C)(C#N)CC >> CCC1(C)[C]NCC1  40 ± 1  92 ± 1
CCC(C)(C#N)CC >> CCC1(CC)CC1=N  38 ± 1  115 ± 1
CCC(C)(F)NC(C)=S >> CC/C(C)=N/C(C)=S.F  19 ± 1  50 ± 1
CCC(C)(F)NC(C)=S >> CC/C(C)=N\C(C)=S.F  19 ± 1  51 ± 1
CCC(C)(F)NC(C)=S >> CCC(C)(F)/N=C(/C)S  11 ± 1  76 ± 1
CCC(C)(F)NC(C)=S >> C=C([S-])[NH2+]C(C)(F)CC  36 ± 1  77 ± 1
CCC(C)(F)NC(C)=S >> C.CCC(C)(F)N=C=S  12 ± 1  88 ± 1
CCC(C)(F)NC(C)=S >> CC.CC(=S)/N=C(\C)F  25 ± 1  99 ± 1
CPC(F)(S)C(C)(C)S >> CPC(=S)C(C)(C)S.F  8 ± 1  41 ± 1
CPC(F)(S)C(C)(C)S >> C/P=C(\S)C(C)(C)S.F  7 ± 1  49 ± 1
CPC(F)(S)C(C)(C)S >> CC(C)(S)C(C)(S)PF  -19 ± 1  51 ± 1
CPC(F)(S)C(C)(C)S >> C/P=C(\F)C(C)(C)S.S  19 ± 1  60 ± 1
CPC(F)(S)C(C)(C)S >> C[PH](S)=C(F)C(C)(C)S  27 ± 1  61 ± 2
CPC(F)(S)C(C)(C)S >> C/P=C(/F)C(C)(C)S.S  25 ± 1  63 ± 1
CPC(F)(S)C(C)(C)S >> C=C(C)C(F)(S)PC.S  21 ± 1  68 ± 1
CPC(F)(S)C(C)(C)S >> CC(C)S.CPC(F)=S  16 ± 1  76 ± 1
O=N/C(=C/Cl)C(=O)Cl >> O=C(Cl)C1=NOC1Cl  -4 ± 1  27 ± 1
O=N/C(=C/Cl)C(=O)Cl >> O=C=C(N=O)C(Cl)Cl  5 ± 1  43 ± 1
O=N/C(=C/Cl)C(=O)Cl >> O=C=C=CCl.O=NCl  37 ± 1  44 ± 1
O=N/C(=C/Cl)C(=O)Cl >> O=C(Cl)ON=C=CCl  4 ± 1  52 ± 1
O=N/C(=C/Cl)C(=O)Cl >> O=C1ON=C1C(Cl)Cl  -6 ± 1  54 ± 2
O=N/C(=C/Cl)C(=O)Cl >> O=NC1=C(Cl)OC1Cl  27 ± 1  54 ± 1
O=N/C(=C/Cl)C(=O)Cl >> O=N[C@]1(Cl)C(=O)[C@H]1Cl  34 ± 1  63 ± 1